Calculated reactions (gas phase, electronic energies; relative to separate molecules; closed-shell steps only)

# C=CC1(O)OCO1
→ C=CC(=O)O.C=O: barrier 27.9 ± 0.3 kcal/mol  (retro-[2+2] cycloaddition)

---

# C=C(Cl)C(C)Cl.CC1C=CCO1
→ CC1=C[C@H](C[C@@H](Cl)[C@@H](C)Cl)CO1: barrier 34.7 ± 0.8 kcal/mol  (addition)
→ CC1=C[C@H](C[C@@H](Cl)[C@H](C)Cl)CO1: barrier 34.9 ± 0.8 kcal/mol  (addition)
→ CC1=C[C@H]([C@](C)(Cl)[C@@H](C)Cl)CO1: barrier 36.1 ± 0.9 kcal/mol  (addition)
→ C[C@H]1OC=C[C@@H]1C[C@@H](Cl)[C@H](C)Cl: barrier 36.2 ± 0.8 kcal/mol  (addition)
→ CC1=C[C@H](C[C@H](Cl)[C@@H](C)Cl)CO1: barrier 36.8 ± 0.8 kcal/mol  (addition)
→ C[C@H]1OC=C[C@@H]1[C@](C)(Cl)[C@H](C)Cl: barrier 38.7 ± 0.9 kcal/mol  (addition)

---

# C=C(Cl)C#CSNC
→ C=C(Cl)C=C=S.C=N: barrier 33.6 ± 0.6 kcal/mol
→ C/N=[S+]\[C-]=C=C(C)Cl: barrier 56.5 ± 0.6 kcal/mol  ([1,6] hydrogen shift)
→ C#CC#CSNC.Cl: barrier 65.9 ± 0.6 kcal/mol  (loss of hydrogen chloride)

---

# CC(=N)CCSO
→ C/C(N)=C/C[SH]=O: barrier 50.2 ± 0.5 kcal/mol
→ CC(=N)CC=S.O: barrier 61.7 ± 0.5 kcal/mol  (loss of water)
→ C=CC(C)=N.OS: barrier 64.7 ± 0.6 kcal/mol
→ C/C(N)=C\CSO: barrier 69.5 ± 0.5 kcal/mol  ([1,3] hydrogen shift)
→ C.O=S1CC[C]N1: barrier 91.8 ± 0.5 kcal/mol  (loss of methane)
→ C=C(N)CCSO: barrier 92.0 ± 0.6 kcal/mol  ([1,3] hydrogen shift)
→ CC#N.CCSO: barrier 92.7 ± 0.5 kcal/mol
→ C.N#CCCSO: barrier 103.3 ± 0.5 kcal/mol  (loss of methane)

---

# C=C=N[C@](N)(OC=C)[C@H](O)Br
→ C=COC(=N)C(O)Br.CC#N: barrier 20.9 ± 0.8 kcal/mol
→ C=C(CC=O)/N=C(/N)C(O)Br: barrier 27.2 ± 0.8 kcal/mol  ([3,3] sigmatropic shift)
→ C=C/N=C(\N)C(O)Br.C=C=O: barrier 40.8 ± 0.8 kcal/mol  (loss of ketene)
→ C=C=N[C@]1(N)O[C@H](C)O[C@@H]1Br: barrier 44.6 ± 0.8 kcal/mol
→ C=C=N/C(N)=C(\O)Br.CC=O: barrier 49.0 ± 0.8 kcal/mol  (loss of acetaldehyde)

---

# CC(NN)OCC(O)O
→ CC(NN)OCC=O.O: barrier 47.1 ± 0.6 kcal/mol  (loss of water)
→ C/C=N/N.OCC(O)O: barrier 47.1 ± 0.6 kcal/mol
→ CC=O.NNCC(O)O: barrier 77.5 ± 0.6 kcal/mol  (loss of acetaldehyde)

---

# O/C=C1\CCCS1
→ O=CC1CCCS1: barrier 61.4 ± 0.5 kcal/mol  ([1,3] hydrogen shift)
→ C=C(C=O)SCC: barrier 81.1 ± 0.6 kcal/mol

---

# C=CC(=N)P1[C@@H](O)CN[C@H]1O
→ C=C/C(N)=P/C(O)CNC=O: barrier 17.5 ± 0.8 kcal/mol
→ C=C/C(N)=P/C(O)C/N=C\O: barrier 26.6 ± 0.8 kcal/mol
→ C=CC(=N)P1C=NCC1O.O: barrier 56.0 ± 0.8 kcal/mol  (loss of water)
→ N=C1CCO[C@@H]2NC[C@H](O)P12: barrier 56.1 ± 0.8 kcal/mol
→ C=CC(=N)P(C=O)C(O)NC: barrier 85.8 ± 0.8 kcal/mol